Isomers, calculated energies in eV (electronic energies, gas phase; best shapes found; from a machine-learned potential, ±0.03 eV)

N=CS/C=N/SC(N)=O  0.00
NC(=O)SN1N=CC1S  1.23
NC(=O)SN1N[C@@H]2S[C@@H]21  1.56
N=C(O)SN1N[C@@H]2S[C@@H]21  2.20